Isomers, calculated energies in kcal/mol (gas phase, no zero-point energy; best shapes found; ±0.6 kcal/mol)

| isomer | energy |
|---|---|
| N/C=C\NC=C=O | 0.0 |
| N[C@H]1N[C@@H]1C=C=O | 0.7 |
| N/C=C/NC=C=O | 1.2 |
| C#COC(N)C=N | 22.3 |

| isomer | energy |
|---|---|
| C=N/N=C1\CC(C)N1 | 0.0 |
| C/C=C/C(=N)/N=N/C | 2.8 |
| C/C=C\C(=N)/N=N/C | 4.1 |
| C/N=N/C1=CC(C)N1 | 20.2 |

| isomer | energy |
|---|---|
| C=C=C(O)[SiH](O)NC=C | 0.0 |
| C=C[SiH](NO)C(C)=C=O | 45.4 |
| C=C1C(=O)[C@H](C)[Si@H]1NO | 49.8 |
| C=C1C(=O)[Si@H](NO)[C@@H]1C | 58.0 |
| C=C=C(O)[SiH]1CCON1 | 67.4 |
| C=C=C1OCC[SiH]1NO | 69.4 |
| C=C=C(O)[SiH](C=C)NO | 76.2 |
| C#C[C@]1(O)[C@H](C)[Si@@H]1NO | 99.1 |

| isomer | energy |
|---|---|
| CP(C)(=O)C/C=C\CC(N)=O | 0.0 |
| CP(C)(=O)CC/C=C/C(N)=O | 6.1 |
| CP(C)(=O)C/C=C\CC(=N)O | 15.4 |
| CP(C)(=O)C/C=C\C=C(/N)O | 24.1 |
| C=P(C)(O)C/C=C\CC(N)=O | 44.3 |